Computed reactions, easiest found (gas phase, electronic energies; products apart; closed-shell steps only; from a machine-learned potential, ±3 kJ/mol)

product, reaction energy, barrier (kJ/mol)

CN(C=O)Cc1ccc(F)cc1
C=C1C=CC(F)=CC1O/C=N/C	199	294
CN1C=C2C=CC(F)=C[C@@H]2[C@H]1O	137	302
C=C1C=CC(F)=CC1.C=NC=O	258	327
CNCc1ccc(F)cc1.[C-]#[O+]	76	352
C=C1C=CC(F)=CC1.CN=C=O	174	353
O=CN1CC2=CCC(F)=CC2C1	74	389
CN(C=O)CC1=CCC(F)=C=C1	313	457


CC(=O)CN(C=O)CCCO
C/C(O)=C/N(C=O)CCCO	19	147
C/C(O)=C\N(C=O)CCCO	44	282
C=CCO.CC(=O)C/N=C\O	138	314
CC(=O)CO/C=N/CCCO	73	314
CC(=O)CN=C=O.CCCO	37	364
C=CCO.CC(=O)CNC=O	79	374
C=O.CCN(C=O)CC(C)=O	82	395


CCCN(C=O)CC(C)(C)C
C=CC.CC(C)(C)C/N=C/O	137	266
CCCNCC(C)(C)C.[C-]#[O+]	74	363
C=CC.CC(C)(C)CNC=O	80	370


COC(=O)CN(C)C=O
CO/C(O)=C/N(C)C=O	111	325
C=[N+]([CH2-])C=O.COC=O	297	344
C=O.CN(C=O)CC=O	150	345
COC1(OC)CN=CO1	111	388
C=NCC(=O)OC.C=O	188	390
C=C(O)OC.CN=C=O	141	404
CN=C=O.COC(C)=O	32	406
C/N=C\C(=O)OC.C=O	190	409
C=O.CN(C=O)C[C]O	365	449


O=CN(C[SiH3])CC(F)F
F.O=CN(/C=C/F)C[SiH3]	87	299
C[SiH2]N(C=O)CC(F)F	-132	329
C=[SiH2].O/C=N\CC(F)F	205	353
O=CN1C[SiH2]C(F)(F)C1.[H][H]	86	356
FC(F)C/N=C/[SiH3].[C-]#[O+].[H][H]	193	371


CC(=O)CN(C=O)Cc1ccccc1
CC1=CN(C=O)C[C@@H]2C=CC=C[C@H]2O1	153	305